Substituent effects on [R]C(CO)OP(=O)(O)O, calculated (electronic energies, gas phase; products apart; closed-shell steps only; lowest routes found; ±0.7 kcal/mol)

R = ethyl: CCC(CO)OP(=O)(O)O → CC/C=C/O.O=P(O)(O)O

barrier, reaction energy (kcal/mol)
bromo: 53, 16
isopropenyl: 50, 12
ethyl: 53, 18
aminomethyl: 60, 20
silyl: 47, 8
chloromethyl: 54, 15